Addition: 15 computed examples (electronic energies, gas phase; relative to separate molecules; closed-shell steps only; from a machine-learned potential)

(barrier, reaction energy; kcal/mol)
C=CO.N=CCC1CO1 | N[C@@H](CC=O)C[C@H]1CO1 | 14.7 ± 0.6 | -27.7 ± 0.6
C#[N+][O-].N=CCO | N=CCO/C=N\O | 30.6 ± 0.5 | -23.7 ± 0.5
C=CCCC=N.O=CO | CC(CCC=N)OC=O | 30.7 ± 0.7 | -18.9 ± 0.6
C#CCC=N.C1=CCC=C1 | C=C(CC=N)C1C=CC=C1 | 34.2 ± 0.7 | -36.4 ± 0.7
CC(=N)S(C)=O.S | CS(=O)C(C)(N)S | 34.9 ± 0.5 | -14.5 ± 0.5
N=CCc1ccc(Cl)cc1.NO | NOC(N)Cc1ccc(Cl)cc1 | 35.9 ± 0.8 | -19.5 ± 0.8
C=[N+](C)[O-].COCCC=N | COCC/C=N\CN(C)O | 38.7 ± 0.7 | -14.4 ± 0.7
C=C/C=C/OC.CC=N | C/C=C\C(OC)C(C)=N | 43.3 ± 0.6 | -21.7 ± 0.6
C=CO.N=CCCN | NC/C=C/NCCO | 47.3 ± 0.6 | -11.0 ± 0.6
CC(C)=N.[SiH4] | C[C-](C)[NH2+][SiH3] | 49.0 ± 0.4 | 36.9 ± 0.4
C=C/C=C/OC.CC=N | C/C=C\C(CC=N)OC | 50.5 ± 2.1 | -16.5 ± 0.6
C=[N+]=[N-].CC=N | C=NNCC=N | 51.4 ± 0.4 | -13.2 ± 0.4
C=COC.N=CCS | COCCC(=N)CS | 56.7 ± 2.1 | -24.8 ± 0.6
CCC=N.Nc1ccccc1 | CC/C=N/[C@H]1C=C[C@H](N)C=C1 | 77.8 ± 0.8 | 21.3 ± 0.8
C=COC.N=CCCO | COCC/N=C\CCO | 95.7 ± 0.7 | -9.9 ± 0.6